Isomers, calculated energies in eV (gas phase, no zero-point energy; best shapes found; machine-learned potential)

C[C@@]1(N)CCOC[C@H]1Br < C=C[C@@](C)(N)[C@H](Br)CO < CC1([NH3+])CCOC[C-]1Br
0.00, 0.58 ± 0.03, 2.72 ± 0.03

C[C@@H]1S[C@]1(F)CS < C/C=C(\CS)SF < C=C(SF)C(C)S < CC/C(C[S-])=[S+]\F < CC/C(C[S-])=[S+]/F
0.00, 0.64 ± 0.02, 0.72 ± 0.02, 2.40 ± 0.09, 2.47 ± 0.09

CC1CP(C)SC(N)=N1 < CC(CP(C)N)N=C=S < CC1CP(C)C(SN)=N1 < C/P=C(\N=C(C)C)SN
0.00, 0.39 ± 0.03, 0.99 ± 0.03, 1.90 ± 0.03

CCC(C#N)C/C=N/C < C=CN(C)C(C#N)CC < CCC=C=NC/C=N/C < C=CN(C)N=C=CCC
0.00, 0.43 ± 0.03, 1.44 ± 0.03, 2.38 ± 0.03